[1,2] hydrogen shift: 12 computed examples (electronic energies, gas phase; closed-shell steps only)

barrier in eV
CC(=O)C(=O)C1=CNO1 → CC(=O)C(=O)C1[C]NO1: 2.99 ± 0.03
C=C(C=C=O)[PH]#[N+][O-] → C=C(C=C=O)/P=[NH+]/[O-]: 1.70 ± 0.09
NCC1=CC(=S)CC1 → [NH2+]=CC1C=C([S-])CC1: 2.16 ± 0.02
C=C[C@@]1(F)ON=CC[C@H]1NO → C=C[C@@]1(F)ON=CC[C@H]1[NH2+][O-]: 2.10 ± 0.03
C=C[C@@H](CC)[C@H]1S[C@@H]1C → C=CC(CC)C1[SH+][C-]1C: 3.01 ± 0.03
CCC#COC#CN → CCC#CO[C]C=N: 3.31 ± 0.02
CC[SiH2]C1C=CNC1 → CC[SiH2]C1C[C]NC1: 2.70 ± 0.02
CC#CC1SC(=N)C(C)=C1C → CC#Cc1[sH+]c([NH-])c(C)c1C: 2.97 ± 0.03
C=NN(C)C(=O)/C(C)=C/C → [CH]NN(C)C(=O)/C(C)=C/C: 3.64 ± 0.03
OC[C@@]1(F)[C@@H]2NN21 → OCC1(F)[C-]2N[NH+]21: 2.59 ± 0.02
CCOCN1N=CN1 → CCOC[N+]1=NC[N-]1: 1.90 ± 0.04
F[C@@H](Cl)[C@H]1N=C(Cl)CO1 → FC(Cl)C1=[NH+][C-](Cl)CO1: 3.42 ± 0.03